[4+2] cycloaddition, calculated barrier and reaction energy (gas phase, electronic energies; relative to separate molecules)

(barrier, reaction energy; kJ/mol)
- C=C=C=CSS.ON1CCC1=S → ON1CC[C@]12CC#C[C@@H](SS)S2: 121 ± 4, 0 ± 4
- C=C/C(S)=C\S.N#CC#CCl → SC1=CCN=C(C#CCl)C1S: 139 ± 3, -101 ± 3
- C=C/C(S)=C\S.N#CC#CCl → N#CC1=C(Cl)C(S)C(S)=CC1: 105 ± 3, -290 ± 3
- C/C(N)=C/C=N.C=NC(F)Br → C[C@]1(N)C=CNN([C@@H](F)Br)C1: 191 ± 3, -3 ± 3
- C=CC1=CC1O.N=C/C=C(\S)Cl → N=C[C@H]1CC=C2[C@H](O)[C@H]2[C@]1(S)Cl: 119 ± 4, -140 ± 4
- C=C(P)C(F)=S.C=C=C1NC1=O → C=C1CC(P)=C(F)SC12NC2=O: 40 ± 4, -237 ± 4
- C=C1CN=C1C.CCO/C=C/N → CCO[C@H]1[C@H](N)CC2=C(C)N1C2: 198 ± 4, +135 ± 4
- C=C(O)C(C)=N.CC/C=C/Cl → CC[C@H]1NC(C)=C(O)C[C@@H]1Cl: 171 ± 9, -123 ± 3
- C=CC(=C)C=S.CC/C(Br)=C\F → CC[C@]1(Br)CC=C(C=S)C[C@@H]1F: 78 ± 4, -232 ± 4
- N=C/C=C/ON.ONC(=S)Cl → NO[C@H]1C=CN[C@](Cl)(NO)S1: 74 ± 3, -86 ± 3
- C=C/C(S)=C\S.N#CC#CCl → N#CC1=C(Cl)CC=C(S)C1S: 106 ± 3, -291 ± 3